Calculated reactions (gas phase, electronic energies; from a machine-learned potential)

Reactions of C#CN1C[C@H]2C[C@H]21
* C#C/N=C/CC=C, Ea = 1.67 ± 0.09 eV
* C=C=NCC1C=C1, Ea = 2.42 ± 0.02 eV
* C1=CCC=CCN=1, Ea = 3.01 ± 0.02 eV